Loss of hydrogen cyanide, calculated (electronic energies, gas phase; reactants and products apart; closed-shell steps only)

(barrier, reaction energy; kJ/mol)
- C=NCC([SiH3])=S → C#N.C=C([SiH3])S: 149 ± 2, 3 ± 2
- C=NC1=C(C)CC1C=N → C#N.C=NC1=CCC1C: 210 ± 3, 62 ± 3
- C=NOC → C#N.CO: 232 ± 8, -100 ± 1
- C=NNC(=O)C1CP(C)CO1 → C#N.CP1COC(C(N)=O)C1: 325 ± 3, -72 ± 3
- C=NOC(=C=CCCS)N=N → C#N.N=NC(=O)/C=C/CCS: 95 ± 3, -230 ± 3
- C=N/C(=C/C)C(C)=S → C#N.CC=C=C(C)S: 213 ± 2, 79 ± 2
- C=CSC(=C)N(C)C=N → C#N.C=CSC(=C)NC: 290 ± 3, 56 ± 3
- CC(C)=CCC=N → C#N.C=CC(C)C: 194 ± 2, 49 ± 2
- C=CSC(=C)N(C)C=N → C#N.C=CS/C(C)=N/C: 212 ± 3, 31 ± 3
- C=C(C)NC=N.OC1CNCO1 → C#N.CC(C)=N.OC1CNCO1: 162 ± 4, 41 ± 4
- C=NNC(=O)C1CP(C)CO1 → C#N.CP1COC(C(=N)O)C1: 216 ± 3, -20 ± 3